Isomers by computed energy, kcal/mol (gas phase, no zero-point energy; best shapes found; from a machine-learned potential)

CCN[SiH](C)O  0.0
CCN(C)[SiH2]O  18.9 ± 0.4
CC[NH+](C)[SiH2][O-]  41.2 ± 0.4

CCC(=N)C(N)CO  0.0
CC[C@]1(N)OC[C@H]1N  8.8 ± 0.6
CC[C@]1(N)N[C@H]1CO  17.5 ± 0.6

C=CC(O)C(=N)C1=NOC1=C  0.0
C=C=C(N=O)C(=N)C(O)C=C  17.0 ± 0.8
C=CC(O)C1=C(N=O)C(=C)N1  19.1 ± 0.8
C=CC(O)C1=NC(C)=C1N=O  35.7 ± 2.1

C=C(C)C1(CC)C=C(C)OC1  0.0
C=C1C[C@]2(C)[C@H]1[C@]2(CC)CO  28.1 ± 0.5
C=C=CC(CC)(CO)C(=C)C  29.8 ± 0.4

OC1(F)CCSC1=S  0.0
CSC(=S)C(=O)CF  23.5 ± 0.6
CSC(=S)C1(F)CO1  40.7 ± 0.6
CS[C@]12OC[C@@]1(F)S2  57.5 ± 0.6
C=[O+]/C(F)=C(/[S-])SC  82.5 ± 2.1

N=COC1=NC(Cl)C(F)=C1F  0.0
C=NN1C(=O)C(F)=C(F)C1Cl  6.2 ± 0.8
O=C=C(F)[C@]1(F)CN=N[C@@H]1Cl  28.6 ± 0.8
C=N/N=C(\Cl)C(F)C(F)=C=O  38.7 ± 0.8